Isomers, calculated energies in kcal/mol (gas phase, electronic energies; best shapes found; from a machine-learned potential, ±0.6 kcal/mol)

C[C@H]1C=NN[C@@H]1Cl  0.0
C[C@H]1C=NN[C@H]1Cl  0.4
ClCC1C=NNC1  5.1
CC(C=[N+]=[N-])CCl  18.5
C/C(=C/N=N)CCl  19.9
C/C(=C\N=N)CCl  20.2

CC1(S)CC=COCC1=O  0.0
C=C(S)C1=COCCCO1  20.0
C=CCOCC(=O)C(C)=S  20.5
C=CCOCC(=O)C(=C)S  21.5
SC1=C2COCC(CO2)C1  30.4
C=CCOC/C(O)=C1\CS1  39.1
C=CCOCC1(O)CC1=S  51.7

O=Cc1cnco1  0.0
O=C=C/C=N\C=O  15.3
O=CC=C=NC=O  24.0
[C-]#[N+]/C=C(\O)C=O  26.3
O=C=C1C=NCO1  30.6

CS(=O)c1cnco1  0.0
O=S1CC12C=NCO2  14.4
[CH2-][S+](O)c1cnco1  28.2
C[S+]1OC2[N-]C=C1O2  54.5

NP1C(=S)CCC1S  0.0
NC1CCC(=S)P1S  1.1
NC1CC=C(S)P1S  1.6
SP1[C@H]2CC[C@]1(S)N2  11.7
CCC(=S)P(S)C=N  14.2
NCCCC1=[S+]P1[S-]  14.6
N/C=C/C/C(S)=P\S  17.4

CC(C)CC(C)C(=O)O  0.0
CCCC(C)C(=O)OC  11.7
CO[C@]1(O)CCC[C@@H]1C  22.1
CCC/C(C)=C(\O)OC  39.6